Calculated reactions, lowest barriers found (gas phase, no zero-point energy; reactants and products apart; closed-shell steps only; ±0.8 kcal/mol)

**NCC1(C(=O)CO)CCCC1**
1. C=N.OCC(O)=C1CCCC1; ΔE +34.0 kcal/mol; barrier 43.8 kcal/mol
2. NCC1(/C(O)=C\O)CCCC1; ΔE +13.2 kcal/mol; barrier 72.6 kcal/mol  ([1,3] hydrogen shift)
3. C=O.NCC1CCCC1.[C-]#[O+]; ΔE +28.8 kcal/mol; barrier 80.4 kcal/mol
4. NCC1(/C(O)=C/O)CCCC1; ΔE +5.6 kcal/mol; barrier 82.9 kcal/mol  ([1,3] hydrogen shift)
5. C=N.O=C(CO)C1CCCC1; ΔE +23.2 kcal/mol; barrier 98.1 kcal/mol
6. C=O.NCC1(C=O)CCCC1; ΔE +26.0 kcal/mol; barrier 106.3 kcal/mol  (loss of formaldehyde)


**CCC(C)(CS)C(C)(C)C**
1. C=S.CCC(C)C(C)(C)C; ΔE +23.2 kcal/mol; barrier 73.8 kcal/mol
2. CCC(S)(CC)C(C)(C)C; ΔE +0.7 kcal/mol; barrier 82.5 kcal/mol
3. CC(C)C.CC/C(C)=C/S; ΔE +14.0 kcal/mol; barrier 101.6 kcal/mol
4. CC(C)C.CC/C(C)=C\S; ΔE +13.9 kcal/mol; barrier 102.5 kcal/mol


**CNOCCO.NC1=C(F)CP1**
1. CN(OCCO)[C@@]1(F)CP[C@@H]1N; ΔE -21.3 kcal/mol; barrier 51.6 kcal/mol  (addition)